Substitution at carbon, calculated (gas phase, no zero-point energy; relative to the pair in contact; products in contact; closed-shell steps only)

reaction energy, barrier in kJ/mol
C#CC/C=C/C=O.C=[N+]([O-])[O-] | C=[N+]([O-])OC/C=C/C=O.[C-]#C | 188 ± 3 | 237 ± 3
C[S+](O)CO.O | C[OH2+].OCSO | 141 ± 2 | 341 ± 2
C=[N+]([O-])[O-].CSC(=O)CC1CO1 | CC[N+](=O)[O-].O=C([S-])CC1CO1 | -100 ± 4 | 272 ± 4
CC#N.O=P([O-])(O)OCc1ccc(Cl)cc1 | COP(=O)(O)OCc1ccc(Cl)cc1.[C-]#N | 165 ± 5 | 253 ± 5